Computed activation energies (gas phase, electronic energies; machine-learned potential)

reactant: C[C@H]1C[CH2:1]N=C[C@@H:2]1[Cl:3]
product: CC1C[CH:1]=NC=[CH:2]1.[ClH:3]
bonds: broken C1-H4, C2-Cl3; formed Cl3-H4
barrier: 224 ± 2 kJ/mol

reactant: C[C@H:1]1CCN=C[C@@H:2]1[Cl:3]
product: C[C:1]1=[CH:2]C=NCC1.[ClH:3]
bonds: broken C1-H4, C2-Cl3; formed Cl3-H4
barrier: 233 ± 2 kJ/mol

reactant: C[C@H]1CC[N:1]=[CH:2][C@@H]1Cl
product: C[C@H]1CC[NH:1][C:2][C@@H]1Cl
bonds: broken C2-H3; formed N1-H3
barrier: 342 ± 2 kJ/mol

reactant: C[C@H:1]1CC[N:2]=[CH:3][C@@H]1Cl
product: C[C@@:1]12CC[N:2]1[CH2:3][C@@H]2Cl
bonds: broken C1-H4; formed C1-N2, C3-H4
barrier: 355 ± 9 kJ/mol

reactant: C[C@H]1[CH2:1][CH2:2]N=C[C@@H:3]1Cl
product: CC([CH3:1])/[C:3](Cl)=C\N=[CH2:2]
bonds: broken C1-C2, C3-H4; formed C1-H4
barrier: 454 ± 2 kJ/mol

reactant: SCO[N:3]([S:2]C#[CH:1])[CH2:4]S
product: C(=[CH2:1])=[S:2].SCO/[N:3]=[CH:4]/S
bonds: broken S2-N3, C4-H5; formed C1-H5
barrier: 130 ± 3 kJ/mol

reactant: SCO[N:3]([S:2]C#[CH:1])[CH2:4]S
product: C(=[CH2:1])=[S:2].SCO/[N:3]=[CH:4]\S
bonds: broken S2-N3, C4-H5; formed C1-H5
barrier: 143 ± 3 kJ/mol

reactant: SCN(OC[SH:2])SC#[CH:1]
product: SCN1OC[S:2][CH2:1][C]S1
bonds: broken S2-H3; formed C1-S2, C1-H3
barrier: 155 ± 3 kJ/mol

reactant: C#CS[N:1](C[SH:2])OCS
product: C#CS[NH+:1](C[S-:2])OCS
bonds: broken S2-H3; formed N1-H3
barrier: 172 ± 3 kJ/mol

reactant: C#CS[N:1]([CH2:2][SH:3])[O:4]CS
product: C#CS[N:1]([CH2:2][O:4]CS)[SH:3]
bonds: broken N1-O4, C2-S3; formed N1-S3, C2-O4
barrier: 237 ± 3 kJ/mol

reactant: CCO[C:1]1([CH3:2])CC=C[O:3]1
product: CCO[C:1](C/C=C\[OH:3])=[CH2:2]
bonds: broken C1-O3, C2-H4; formed O3-H4
barrier: 217 ± 2 kJ/mol

reactant: CCO[C:1]1(C)[CH2:2]C=C[O:3]1
product: CCO/[C:1](C)=[CH:2]\C=C/[OH:3]
bonds: broken C1-O3, C2-H4; formed O3-H4
barrier: 264 ± 2 kJ/mol

reactant: CCO[C:1]1([CH3:2])C[CH:3]=C[O:4]1
product: CCO[C:1](C[CH2:3]C=[O:4])=[CH2:2]
bonds: broken C1-O4, C2-H5; formed C3-H5
barrier: 269 ± 2 kJ/mol

reactant: CCO[C:1]1(C)[CH2:2]C=C[O:3]1
product: CCO[CH:1](C)/[CH:2]=C\C=[O:3]
bonds: broken C1-O3, C2-H4; formed C1-H4
barrier: 282 ± 2 kJ/mol

reactant: CCO[C:1]1(C)[CH2:2][CH:3]=C[O:4]1
product: CCO/[C:1](C)=[CH:2]/[CH2:3]C=[O:4]
bonds: broken C1-O4, C2-H5; formed C3-H5
barrier: 291 ± 2 kJ/mol

reactant: CC[O:1][C:2]1(C)CC=[CH:3][O:4]1
product: CC[O:1]/[CH:3]=C\C[C:2](C)=[O:4]
bonds: broken O1-C2, C3-O4; formed O1-C3
barrier: 361 ± 2 kJ/mol

reactant: FC1=N[C@@H:1]2N[C@H:2]1[CH2:3][S:4]2
product: Fc1n[cH:1][nH][cH:2]1.[CH2:3]=[S:4]
bonds: broken C1-S4, C2-C3
barrier: 93 ± 2 kJ/mol

reactant: FC1=N[C@@H:1]2[NH:2][C@H]1C[S:3]2
product: FC1=N[CH:1]=[N:2]C1C[SH:3]
bonds: broken C1-S3, N2-H4; formed S3-H4
barrier: 149 ± 2 kJ/mol

reactant: FC1=[N:1][C@H:2]2SC[C@@H]1[NH:3]2
product: FC(C1CS[CH:2]=[N:3]1)=[NH:1]
bonds: broken N1-C2, N3-H4; formed N1-H4
barrier: 191 ± 2 kJ/mol

reactant: F[C:1]1=N[C@H]2SC[C@@H:3]1[NH:2]2
product: F/[CH:1]=N/C1SC[CH:3]=[N:2]1
bonds: broken C1-C3, N2-H4; formed C1-H4
barrier: 277 ± 2 kJ/mol